Computed activation energies (gas phase, electronic energies; machine-learned potential)

reactant: CP(C)N1CC1CC(=O)O
product: CP(C)NC/C=C/C(=O)O
barrier: 212 ± 3 kJ/mol

reactant: CP(C)N1CC1CC(=O)O
product: C/C(CC(=O)O)=N/P(C)C
barrier: 256 ± 9 kJ/mol

reactant: CP(C)N1CC1CC(=O)O
product: C=PC.O=C(O)CC1CN1
barrier: 257 ± 3 kJ/mol

reactant: CP(C)N1CC1CC(=O)O
product: CC1CN1P(C)C.O=C=O
barrier: 325 ± 3 kJ/mol

reactant: CP(C)N1CC1CC(=O)O
product: CP(C)N1CC1C=C=O.O
barrier: 331 ± 3 kJ/mol

* * *

reactant: C#CC(C)(/C=N/N)CN
product: C=C1[C@H](N=N)[C@]1(C)CN
barrier: 214 ± 3 kJ/mol

reactant: C#CC(C)(/C=N/N)CN
product: C#C[C@]1(C)CN[C@@H]1NN
barrier: 284 ± 3 kJ/mol

reactant: C#CC(C)(/C=N/N)CN
product: C#CC(C)(CN)CN=N
barrier: 303 ± 3 kJ/mol

reactant: C#CC(C)(/C=N/N)CN
product: CC1=C(/C=N/N)CNC1
barrier: 354 ± 3 kJ/mol

reactant: C#CC(C)(/C=N/N)CN
product: C#CC(C)/C=N/N.C=N
barrier: 405 ± 3 kJ/mol